Computed reactions, easiest found (electronic energies, gas phase; reactants and products apart; closed-shell steps only; ±0.03 eV)

reaction, reaction energy, barrier (eV)
CCC[C@@H](S)[C@H](F)ON >> CCC/C(S)=C\ON.F  0.82  2.27
CCC[C@@H](S)[C@H](F)ON >> CCC/C(S)=C/F.NO  1.12  3.39
CCC[C@@H](S)[C@H](F)ON >> CCC.NOC(F)C=S  1.20  3.52
C/C(N)=C1/CN[C@@H]([SiH3])[Si@@H]1N >> C/C([NH-])=C1/C[NH2+][C@@H]([SiH3])[Si@@H]1N  1.49  1.59
C#CPC.CCC1[SH+][BH-]1C >> CCC(S)B(C)CC#[PH]C  0.55  1.22
CC#CCC(C#N)Oc1ccccc1 >> CC#C/C=C\C#N.O=C1C=CC=CC1  1.17  2.43
CON1COCC1=C=O >> C=O.O=CC1=NCOC1  -1.54  1.03
CON1COCC1=C=O >> COC(=O)C1=NCOC1  -2.95  1.26
C=C/C(C)=C/Cl.O=CC(=O)F >> C=C[C@@](C)(C(=O)C=O)[C@H](F)Cl  -0.33  2.22
C=C/C(C)=C/Cl.O=CC(=O)F >> C/C(=C\Cl)C(C=O)CF.[C-]#[O+]  -0.36  2.75
C=C/C(C)=C/Cl.O=CC(=O)F >> C=C[C@@](C)(C=O)[C@H](F)Cl.[C-]#[O+]  -0.41  2.78